Computed reactions, easiest found (electronic energies, gas phase; ±0.6 kcal/mol)

From C/C=C\[C@H]1[C@H](C)S[C@H]1O

| product | barrier (kcal/mol) | reaction energy (kcal/mol) |
|---|---|---|
| CC/C=C/C(C)SC=O | 40.4 | -8.5 |
| C/C=C\[C@H](C=O)[C@H](C)S | 41.3 | -3.7 |
| C/C=C\CC(C)SC=O | 82.7 | -10.7 |